Easiest reactions found, calculated (gas phase, electronic energies; relative to the pair in contact; products in contact; closed-shell steps only)

Reactions of C=O.C=[N+](C)C

| product | barrier (eV) | reaction energy (eV) |
|---|---|---|
| C.C=[N+](C)C=O | 3.28 ± 0.02 | 0.34 ± 0.02 |
| C=[N+](C)COC | 3.47 ± 0.02 | 0.02 ± 0.02 |

Reactions of C=C[O-].CC(=O)/C=C\C(F)(F)F

| product | barrier (eV) | reaction energy (eV) |
|---|---|---|
| C=C([O-])/C=C\C(F)(F)F.C=CO | 0.49 ± 0.04 | 0.27 ± 0.04 |

Reactions of C=CC(=O)Cc1ccc(C(F)(F)F)cc1.C=C[O-]

| product | barrier (eV) | reaction energy (eV) |
|---|---|---|
| C=C/C([O-])=C/c1ccc(C(F)(F)F)cc1.C=CO | 0.20 ± 0.06 | -0.28 ± 0.06 |